Calculated reactions and barriers (gas phase, no zero-point energy; relative to separate molecules; from a machine-learned potential, ±0.7 kcal/mol)

C[NH:2]CCl.N=C(Cl)C1=[CH:1]C1>>C[NH+:2](CCl)[CH:1]1C/C1=C(\[NH-])Cl
formed C1–N2
activation energy 17.0 kcal/mol, ΔE 11.2 kcal/mol

C[CH:3]1O[SiH2:4]1.O=[C:1]1CP[CH:2]1F>>C[C@H:3]1O[SiH2:4][C@@H:2](F)PC[C:1]1=O
broken C1–C2, C3–Si4; formed C1–C3, C2–Si4
activation energy 37.9 kcal/mol, ΔE -59.2 kcal/mol

CC1O[SiH2:3]1.O=[C:1]1CP[CH:2]1F>>C[C@H]1O[Si@@H:3]1[C@@H:2](F)PC[CH:1]=O
broken C1–C2, Si3–H4; formed C1–H4, C2–Si3
activation energy 52.6 kcal/mol, ΔE -22.1 kcal/mol